Computed reactant, transition state and product (electronic energies, gas phase; ±2 kJ/mol)

Fc1ncoc1Cl → C#[N+]/C(F)=C(\[O-])Cl (ring opening)

8
reactant, positions in Å
F 1.901 -0.899 -0.839
C 0.742 -0.435 -0.436
N -0.405 -0.670 -1.139
C -1.310 -0.066 -0.442
O -0.859 0.554 0.670
C 0.484 0.307 0.662
Cl 1.433 0.921 1.906
H -2.365 -0.001 -0.640

8
transition state, 197 kJ/mol above the reactant
F 1.905 -0.809 -0.605
C 0.687 -0.391 -0.315
N -0.317 -0.545 -1.126
C -1.434 -0.023 -1.086
O -0.807 0.775 0.976
C 0.342 0.397 0.829
Cl 1.622 0.809 1.918
H -2.375 -0.506 -0.849

8
product, 169 kJ/mol relative to the reactant
F 1.665 -0.726 -0.494
C 0.505 -0.190 -0.123
N -0.517 -0.378 -0.875
C -1.454 -0.353 -1.639
O -0.630 1.091 1.477
C 0.386 0.597 1.089
Cl 1.908 0.765 1.955
H -2.242 -1.098 -1.649

Changing bonds at start, saddle and product (Å; atoms numbered as listed): C4-O5 1.35, 2.30, 3.53


CC1(C)NC2N=C1ON2 → CC1(C)NC2NN2C1=O ([1,3] shift of a group)

18
reactant, positions in Å
C -1.389 -1.163 0.273
C -0.014 -0.534 0.310
C 0.907 -1.245 1.274
N -0.111 0.962 0.617
C 0.601 1.682 -0.464
N 1.590 0.634 -0.721
C 0.630 -0.217 -1.078
O -0.361 0.326 -1.900
N -0.247 1.758 -1.659
H -1.316 -2.230 0.068
H -1.852 -1.044 1.255
H -2.018 -0.697 -0.480
H 0.453 -1.244 2.264
H 1.870 -0.748 1.324
H 1.047 -2.279 0.959
H -1.055 1.305 0.763
H 0.969 2.661 -0.173
H 0.326 2.121 -2.424

18
transition state, 37 kJ/mol above the reactant
C -1.395 -1.158 0.293
C -0.023 -0.523 0.320
C 0.914 -1.230 1.273
N -0.118 0.960 0.619
C 0.585 1.665 -0.460
N 1.573 0.621 -0.765
C 0.567 -0.254 -1.120
O -0.286 0.103 -1.996
N -0.268 1.881 -1.612
H -1.320 -2.224 0.089
H -1.853 -1.033 1.277
H -2.026 -0.695 -0.461
H 0.472 -1.230 2.269
H 1.877 -0.732 1.312
H 1.056 -2.264 0.958
H -1.069 1.295 0.728
H 1.029 2.612 -0.154
H 0.320 2.258 -2.361

18
product, -343 kJ/mol relative to the reactant
C -1.529 -0.679 0.057
C -0.041 -0.424 0.284
C 0.569 -1.527 1.139
N 0.250 0.897 0.864
C 0.716 1.741 -0.183
N 1.199 0.979 -1.298
C 0.682 -0.358 -1.062
O 0.847 -1.263 -1.822
N -0.089 1.816 -1.384
H -1.669 -1.636 -0.443
H -2.041 -0.718 1.020
H -1.968 0.107 -0.552
H 0.087 -1.536 2.117
H 1.634 -1.357 1.283
H 0.423 -2.494 0.661
H -0.540 1.294 1.354
H 1.296 2.602 0.120
H 0.206 2.609 -1.946

Changing bonds at start, saddle and product (Å; atoms numbered as listed): O8-N9 1.46, 1.82, 3.25; N6-N9 2.35, 2.39, 1.54